Computed reactions and their energies (gas phase, electronic energies; products apart; closed-shell steps only; machine-learned potential, ±0.6 kcal/mol)

Start: C[Si](C)(C)[C@@H]1CC[C@@H](F)C1=O
1. C[Si](C)(C)C1CC=CC1=O.F; energy change 4 kcal/mol  (loss of hydrogen fluoride)
2. C[Si](C)(C)C1=C(O)C(F)CC1; energy change 6 kcal/mol  ([1,3] hydrogen shift)
3. C[Si](C)(C)C1CCC(F)=C1O; energy change 12 kcal/mol  ([1,3] hydrogen shift)
4. C[Si](C)(C)/C=C/CC(F)C=O; energy change 23 kcal/mol
5. C[Si](C)(C)CCCC(F)=C=O; energy change 36 kcal/mol
6. C=[Si](C)C.O=C1CCCC1F; energy change 56 kcal/mol
7. C=C(F)C(=O)C(C)[Si](C)(C)C; energy change 13 kcal/mol
Start: COC[C@@H]1CC[C@@H](B(O)O)C1=O
1. COCC1CCC(B(O)O)=C1O; energy change 6 kcal/mol  ([1,3] hydrogen shift)
2. COCCCCC(=C=O)B(O)O; energy change 19 kcal/mol
3. COCC(=C=O)CCCB(O)O; energy change 31 kcal/mol
4. C=C(COC)C(=O)C(C)B(O)O; energy change 19 kcal/mol
Start: CC(=O)O[C@@H]1CC[C@@H](C#N)C1=O
1. CC(=O)O.N#CC1CC=CC1=O; energy change 9 kcal/mol  (loss of acetic acid)
2. C=C=O.N#C[C@@H]1CC[C@@H](O)C1=O; energy change 39 kcal/mol  (loss of ketene)
3. C=CC(OC(C)=O)C(=O)C=C=N; energy change 38 kcal/mol
Start: C#C[C@@H]1CC[C@@H](c2ccc(F)cc2)C1=O
1. C#CC1=C(O)C(c2ccc(F)cc2)CC1; energy change 2 kcal/mol  ([1,3] hydrogen shift)
Start: O=C1[C@H](C(F)F)CC[C@@H]1[C@H]1CO1
1. O=C1/C(=C/CO)CCC1C(F)F; energy change -13 kcal/mol
2. CC(=O)[C@H]1CC[C@@H](C(F)F)C1=O; energy change -30 kcal/mol
3. O=C[C@H](CCC=C(F)F)[C@H]1CO1; energy change 30 kcal/mol
4. O=C=C(CCCC1CO1)C(F)F; energy change 24 kcal/mol
Start: N#CC[C@@H]1CC[C@@H](C2CC2)C1=O
1. C=CC[C@@H]1CC[C@@H](CC#N)C1=O; energy change -6 kcal/mol
2. N#CCCCCC(=C=O)C1CC1; energy change 23 kcal/mol
Start: O=C1[C@@H](CCO)CC[C@@H]1O
1. O[C@H]1CC[C@@H]2CCO[C@@]21O; energy change -5 kcal/mol
2. OCC[C@H]1CC[C@@H]2O[C@]12O; energy change 20 kcal/mol
3. C=C(CCO)C(=O)C(C)O; energy change 15 kcal/mol
4. CCC(CCO)C(=O)C=O; energy change 13 kcal/mol
5. C=O.C[C@H]1CC[C@H](O)C1=O; energy change 20 kcal/mol  (loss of formaldehyde)
6. C=CC(O)/C(O)=C\CCO; energy change 31 kcal/mol
Start: NC[C@@H]1CC[C@@H](c2ccc(F)cc2)C1=O
1. NCC1=C(O)C(c2ccc(F)cc2)CC1; energy change 6 kcal/mol
2. C=N.O=C1CCCC1c1ccc(F)cc1; energy change 24 kcal/mol
Start: O=C1[C@H](Cl)CC[C@@H]1[C@H]1CO1
1. CC(=O)[C@H]1CC[C@@H](Cl)C1=O; energy change -30 kcal/mol
2. O=CC[C@H]1CC[C@@H](Cl)C1=O; energy change -24 kcal/mol
Start: CC(C)(C)C1CCCC1=O
1. C=C(C)C.OC1=CCCC1; energy change 35 kcal/mol
2. CC(C)(C)C1CCC=C1O; energy change 12 kcal/mol  ([1,3] hydrogen shift)
3. CC(C)(C)C1=C(O)CCC1; energy change 12 kcal/mol  ([1,3] hydrogen shift)
4. C=CCC(C=O)C(C)(C)C; energy change 25 kcal/mol
5. C=CC/C(O)=C\C(C)(C)C; energy change 32 kcal/mol
6. C=CC(C(=C)O)C(C)(C)C; energy change 30 kcal/mol
7. CC(C)(C)C1CCC(=O)C1; energy change 0 kcal/mol
8. CC(C)(C)[C@@H]1C[C@H]2C[C@]21O; energy change 44 kcal/mol
Start: O=C1[C@H](O)CC[C@@H]1c1ccco1
1. O[C@@]12O[C@@H]1CC[C@@H]2c1ccco1; energy change 16 kcal/mol
2. O=C1[C@H]2CC[C@@H]1[C@@]1(CC=CO1)O2; energy change 13 kcal/mol
3. C=CCC(C(=O)O)c1ccco1; energy change -1 kcal/mol
4. O=C1[C@H](O)C[C@H]2[C@@H]1[C@]21C=CCO1; energy change 27 kcal/mol
5. O=C1/C(=C2\C=CCO2)CCC1O; energy change 4 kcal/mol  ([1,5] hydrogen shift)
6. CCC(C(=O)C=O)c1ccco1; energy change 12 kcal/mol
Start: C#C[C@@H]1CC[C@@H](OC(C)=O)C1=O
1. C#CC1CC=CC1=O.CC(=O)O; energy change 9 kcal/mol  (loss of acetic acid)
2. CC(=O)OC1CCc2ccoc21; energy change -24 kcal/mol
3. CC(=O)O[C@@H]1CCC2=C=CO[C@H]21; energy change 40 kcal/mol
4. C#C[C@@H]1CC[C@@H](O)C1=O.C=C=O; energy change 38 kcal/mol  (loss of ketene)
5. C#CC1CCC(OC(C)=O)=C1O; energy change 9 kcal/mol  ([1,3] hydrogen shift)